Ring opening, calculated barrier and reaction energy (electronic energies, gas phase)

barrier, reaction energy in kcal/mol
CC12C=C(O1)PC[SiH2]2 → CC1=CC(=O)PC[SiH2]1: 19 ± 1, -46 ± 1
NNC1=C(Cl)CO1 → C=C(Cl)C(=O)NN: 21 ± 1, -44 ± 1
CC1=CPC(C)(C)N1 → CC(=N)C=[PH]=C(C)C: 55 ± 1, +45 ± 1
CN1NC(=C=C=S)C1N → C/N=[NH+]/C(C#C[S-])=C\N: 38 ± 1, +9 ± 2
O=C=C1NCS1 → O=C=C=[NH+]C[S-]: 34 ± 2, +25 ± 2
CC1=C(C=N)SC1 → C=C(C)C(=S)C=N: 28 ± 1, -1 ± 1